[1,5] hydrogen shift, calculated barrier and reaction energy (gas phase, no zero-point energy; closed-shell steps only)

barrier, reaction energy in kJ/mol
C=C1C(O)=C(C#CS)CC1C → C=C1C(=O)C(=C=CS)CC1C: 149 ± 3, -9 ± 3
CC1=C(C)C(C=O)=C([SiH3])C1 → CC1=C(C)/C(=C/O)C(=[SiH2])C1: 172 ± 3, 112 ± 3
C/N=C(/N)C(C)=O → C=N/C(N)=C(/C)O: 176 ± 2, 42 ± 2
CC#C/C=C(\Cl)NC → C=C=C=CC(Cl)NC: 342 ± 2, 58 ± 2
O=CC(=O)C1=CCC=N1 → O=CC(=O)C1=NCC=C1: 116 ± 3, 2 ± 3
[OH2+]/N=C/CS → O/N=C/C[SH2+]: 147 ± 1, -46 ± 2